Calculated reactions, lowest barriers found (gas phase, electronic energies; products apart)

CCN(C)/C(F)=C/CF

| product | reaction energy (kcal/mol) | barrier (kcal/mol) |
|---|---|---|
| C=CC(F)(F)N(C)CC | -7.0 ± 0.6 | 41.5 ± 0.6 |
| C/N=C(\F)CCF.C=C | +11.8 ± 0.6 | 52.5 ± 0.7 |
| C/N=C(/F)CCF.C=C | +15.3 ± 0.6 | 56.5 ± 0.7 |
| C=C.CN/C(F)=C/CF | +21.2 ± 0.6 | 78.8 ± 0.6 |


C/C=C(\C)OC#N

| product | reaction energy (kcal/mol) | barrier (kcal/mol) |
|---|---|---|
| CC#CC.N=C=O | +3.1 ± 0.5 | 43.0 ± 0.5 |
| C=C=CC.N=C=O | +7.1 ± 0.5 | 46.1 ± 0.5 |
| C=CC1(C)OC1=N | +13.5 ± 0.5 | 76.2 ± 0.5 |


NCC(O)=C=C=O

| product | reaction energy (kcal/mol) | barrier (kcal/mol) |
|---|---|---|
| NCC(=O)C=C=O | -19.0 ± 0.5 | 33.5 ± 0.5 |
| NCC(=O)C#CO | +17.3 ± 0.5 | 52.1 ± 0.5 |
| O=C=CC1(O)CN1 | +9.3 ± 0.5 | 54.3 ± 2.1 |
| NCC#CC(=O)O | -5.6 ± 0.5 | 60.8 ± 0.5 |
| C=N.O=CC#CO | +46.6 ± 0.5 | 71.4 ± 0.5 |
| O=C1C=C(O)CN1 | -40.6 ± 0.5 | 78.3 ± 0.5 |